Calculated reaction energies (gas phase, no zero-point energy; products apart; from a machine-learned potential, ±3 kJ/mol)

reactant: NC(=C=C1CCCCO1)CS
product: N=C(C#CCCCCO)CS
reaction energy: 38 kJ/mol

reactant: NC(=C=C1CCCCO1)CS
product: N=C(/C=C1/CCCCO1)CS
reaction energy: -83 kJ/mol

reactant: NC(=C=C1CCCCO1)CS
product: C=CCCC(=O)/C=C(\N)CS
reaction energy: -110 kJ/mol

reactant: NC(=C=C1CCCCO1)CS
product: [NH3+]C(/[C-]=C1\CCCCO1)=C\S
reaction energy: 193 kJ/mol

reactant: NC(=C=C1CCCCO1)CS
product: N/C(CS)=C1\CCCCC1=O
reaction energy: -174 kJ/mol

---

reactant: C1=CCCNN=1
product: C=CC#N.C=N
reaction energy: -153 kJ/mol

reactant: C1=CCCNN=1
product: C#CN=N.C=C
reaction energy: 132 kJ/mol